Calculated reactions, lowest barriers found (electronic energies, gas phase; reactants and products apart; closed-shell steps only; machine-learned potential)

Reactions of C=C1C(C)P1C.[SiH3]C1C=CN1

| product | barrier (eV) | reaction energy (eV) | kind |
|---|---|---|---|
| C[C@@H]1[C@H](C[C@H]2C=N[C@H]2[SiH3])P1C | 1.27 ± 0.03 | -1.73 ± 0.03 | addition |


Reactions of C#C/C=C(/C)C(C)(C)F

| product | barrier (eV) | reaction energy (eV) | kind |
|---|---|---|---|
| C#C/C=C(/C)C(=C)C.F | 2.50 ± 0.03 | 0.69 ± 0.03 | loss of hydrogen fluoride |
| C=C=C[C@@]1(C)C[C@]1(C)F | 2.93 ± 0.09 | 0.49 ± 0.03 |  |
| C=C=C[C@@]1(C)C[C@@]1(C)F | 3.10 ± 0.09 | 0.51 ± 0.03 |  |
| CC=C=C/C(C)=C(\C)F | 3.60 ± 0.03 | -0.06 ± 0.03 | [1,5] shift of a group |